Computed reactions, easiest found (gas phase, no zero-point energy; reactants and products apart; closed-shell steps only)

reactant: [SiH3]N1COCC1(Cl)Cl
product: ClC1=NCOC1.[SiH3]Cl
barrier: 19 ± 1 kcal/mol
reaction energy: -4 ± 1 kcal/mol

reactant: [SiH3]N1COCC1(Cl)Cl
product: C=NC(Cl)(Cl)CO[SiH3]
barrier: 49 ± 1 kcal/mol
reaction energy: -1 ± 1 kcal/mol

reactant: [SiH3]N1COCC1(Cl)Cl
product: ClC1(Cl)COC=N1.[SiH4]
barrier: 73 ± 1 kcal/mol
reaction energy: 28 ± 1 kcal/mol

---

reactant: C#CCC#N.C/C(O)=C(\P)Br
product: C#CCC(=N)C(C)(O)C(=P)Br
barrier: 35 ± 1 kcal/mol
reaction energy: -4 ± 1 kcal/mol

reactant: C#CCC#N.C/C(O)=C(\P)Br
product: C#CC/C=N/C(C)(O)C(=P)Br
barrier: 35 ± 1 kcal/mol
reaction energy: 3 ± 1 kcal/mol

reactant: C#CCC#N.C/C(O)=C(\P)Br
product: C#CCC(=N)C(P)(Br)C(=C)O
barrier: 40 ± 1 kcal/mol
reaction energy: 1 ± 1 kcal/mol

reactant: C#CCC#N.C/C(O)=C(\P)Br
product: C#CC/C=N/C(P)(Br)C(C)=O
barrier: 51 ± 1 kcal/mol
reaction energy: -8 ± 1 kcal/mol

reactant: C#CCC#N.C/C(O)=C(\P)Br
product: C#CCC(=N)P/C(Br)=C(\C)O
barrier: 53 ± 1 kcal/mol
reaction energy: -7 ± 1 kcal/mol

---

reactant: CC[C@H]1N[Si@@H](C)NN1C=S
product: C/C=C/N(C=S)N[SiH](C)N
barrier: 69 ± 1 kcal/mol
reaction energy: 4 ± 1 kcal/mol

reactant: CC[C@H]1N[Si@@H](C)NN1C=S
product: CC[C@]1(N(N)C=S)N[Si@H]1C
barrier: 82 ± 1 kcal/mol
reaction energy: 45 ± 1 kcal/mol

reactant: CC[C@H]1N[Si@@H](C)NN1C=S
product: C.CCC1N=[SiH]NN1C=S
barrier: 84 ± 1 kcal/mol
reaction energy: 55 ± 1 kcal/mol

---

reactant: C/C(N)=N\O.CCCC1=NC1=N
product: C=C(N)N(O)C1(N)N=C1CCC
barrier: 38 ± 1 kcal/mol
reaction energy: -8 ± 1 kcal/mol

reactant: C/C(N)=N\O.CCCC1=NC1=N
product: CCCC1=NC/1=N/C(C)([NH3+])[N-]O
barrier: 55 ± 1 kcal/mol
reaction energy: 42 ± 1 kcal/mol

---

reactant: CC[C@H]1CC=C[C@@]1(C)[SiH3]
product: CC[C@H]1CC[C@H]2[SiH2][C@@]12C
barrier: 57 ± 1 kcal/mol
reaction energy: 8 ± 1 kcal/mol

reactant: CC[C@H]1CC=C[C@@]1(C)[SiH3]
product: C[C@@]1([SiH3])[C@@H]2CC[C@H]1CC2
barrier: 106 ± 1 kcal/mol
reaction energy: -8 ± 1 kcal/mol

---

reactant: Cc1[nH]c(=O)c2nc1CC2
product: Cc1[nH]c(=O)n2c1CC[C]2
barrier: 9 ± 1 kcal/mol
reaction energy: -56 ± 1 kcal/mol

reactant: Cc1[nH]c(=O)c2nc1CC2
product: CC(=N)C1=NC(=C=O)CC1
barrier: 18 ± 1 kcal/mol
reaction energy: -66 ± 1 kcal/mol

reactant: Cc1[nH]c(=O)c2nc1CC2
product: C=c1[n-]c(=C)c(=O)[nH+]c1C
barrier: 26 ± 1 kcal/mol
reaction energy: -46 ± 2 kcal/mol